Computed reactions and their energies (electronic energies, gas phase; products apart; from a machine-learned potential, ±3 kJ/mol)

Start: C=CO/C(CC)=C(/C)C(=O)F
* C=CO/C(F)=C(/C)C(=O)CC, ΔE = 43 kJ/mol  ([1,5] shift of a group)
* CC=C=C(C)C(=O)F.CC=O, ΔE = 62 kJ/mol  (loss of acetaldehyde)